Calculated reactions, lowest barriers found (gas phase, electronic energies; products apart; closed-shell steps only; ±0.02 eV)

reactant: C=NCN(NCC)C(=C)CP
product: C=NCC/C(CP)=N/NCC
barrier: 1.28 eV
reaction energy: -0.60 eV


reactant: CC1C(N)=NNN1Cl
product: C[C@H]1[N-][NH+]=N[C@]1(N)Cl
barrier: 0.04 eV
reaction energy: -0.48 eV

reactant: CC1C(N)=NNN1Cl
product: CC1C(=N)NNN1Cl
barrier: 3.01 eV
reaction energy: 0.56 eV


reactant: CCC1=CC(C)[NH2+][BH2-]1
product: CCB/C=C/C(C)N
barrier: 3.31 eV
reaction energy: 0.72 eV

reactant: CCC1=CC(C)[NH2+][BH2-]1
product: C.CCC1=[BH-][NH2+]C=C1
barrier: 3.42 eV
reaction energy: 1.13 eV